Loss of ethanol, calculated reaction energy (gas phase, electronic energies; products apart; closed-shell steps only; ±0.6 kcal/mol)

(reaction energy; kcal/mol)
C=CC/C=N/OCC → C=CCC#N.CCO: -27
CCOC(F)/N=N/C → C=N/N=C\F.CCO: 18
CCOC(N)(O)/C=C(/C)C=S → C/C(C=S)=C/C(N)=O.CCO: -4
CCO/C(C[SiH3])=C(\C)Cl → CC(Cl)=C=C[SiH3].CCO: 30
CCO/C(CC)=C(\N)CC → CC=C=C(N)CC.CCO: 31
CCOC(N)(O)F → CCO.NC(=O)F: 1
CCOC(C)OC → CCO.C[C]OC: 69
CCON/C=N/C → CCO.CN=C=N: -23
CCON(C)C(Cl)C=O → C=NC(Cl)C=O.CCO: -13
CCOC(C)OC → C=COC.CCO: 21